Calculated reaction energies (gas phase, no zero-point energy; products apart; closed-shell steps only; machine-learned potential, ±0.6 kcal/mol)

CCCSC(C)(C)CS

| product | reaction energy (kcal/mol) | kind |
|---|---|---|
| C=C(C)CS.CCCS | 21.9 |  |
| CCCSCC(C)(C)S | -1.4 |  |
| C=S.CCCSC(C)C | 27.4 |  |

O=C1CC(c2ccncc2)N1

| product | reaction energy (kcal/mol) | kind |
|---|---|---|
| C=Cc1ccncc1.N=C=O | 9.0 | retro-[2+2] cycloaddition |
| C=C=O.N=Cc1ccncc1 | 34.2 | retro-[2+2] cycloaddition |
| OC1=NC(c2ccncc2)C1 | 15.1 | [1,3] hydrogen shift |
| OC1=CC(c2ccncc2)N1 | 31.5 | [1,3] hydrogen shift |
| CC(N=C=O)c1ccncc1 | -7.5 |  |

C/N=C(\Cl)C1NC(=O)N1

| product | reaction energy (kcal/mol) | kind |
|---|---|---|
| C/N=C(\Cl)C=N.N=C=O | 9.5 | retro-[2+2] cycloaddition |
| C/N=C(\Cl)C(N)N=C=O | -3.2 |  |

C[C@H]1CC[C@H](C#CN)[SiH2]1

| product | reaction energy (kcal/mol) | kind |
|---|---|---|
| C=CC(C)[SiH2]C=C=CN | 10.8 |  |
| C[C@H]1CC[C@H](C=C=N)[SiH2]1 | -9.8 |  |
| CC([SiH3])CCC=C=C=N | 24.1 |  |
| CC1CC=C/C(=C/N)[SiH2]1 | -27.6 |  |

C=CC(CC)CN=C

| product | reaction energy (kcal/mol) | kind |
|---|---|---|
| C=NCC/C=C\CC | -1.9 | [3,3] sigmatropic shift |
| C=C/C=C/C.C=NC | 17.9 |  |

OC1=C=CCC2=C1CCC2

| product | reaction energy (kcal/mol) | kind |
|---|---|---|
| O=C1C=CCC2=C1CCC2 | -56.9 | [1,3] hydrogen shift |
| O=C=C=CCC1=CCCC1 | -8.0 |  |